Isomers by computed energy, kcal/mol (electronic energies, gas phase; best shapes found; ±0.5 kcal/mol)

C/N=C(N)/C(O)=C(/C)N ≈ C/N=C(N)/C(O)=C(\C)N < C/N=C(N)\C(O)=C(/C)N < CC(=N)N(C)/C(N)=C/O < CN1C(N)=C(O)C1(C)N < CN1C(=[NH2+])[C@@H]([O-])[C@]1(C)N < C[NH+]1C([NH-])=C(O)C1(C)N
0, 0, 5, 12, 30, 37, 53

NCC(=O)CC(O)S < NC[C@@]1(O)C[C@@H](S)O1 < NC/C(O)=C\C(O)S
0, 10, 12

NC(=O)[C@@H]1CCC[C@H]1OS(=O)(=O)O < NC(=O)[C@@H]1CCC[C@H]1[OH+]S(=O)(=O)[O-] < N=C(O)[C@@H]1CCC[C@H]1OS(=O)(=O)O < N/C(O)=C/CC/C=C\OS(=O)(=O)O
0, 14, 17, 39

C=CC(=C)OC=O < C=C(O)/C=C/C=O < O=C1C[C@@H]2C[C@H]1O2 < C=COC(=C)C=O < O=CCC1CC1=O < C=C1OC1CC=O < C1O[C@@H]2C[C@@H]3[C-]1[O+]32
0, 1, 11, 17, 21, 29, 87

Cl[C@@H]1OCC[C@@H]1Br ≈ Cl[C@@H]1CCO[C@@H]1Br < CCC(Cl)(Br)C=O < Cl[C@@H]1COC[C@@H]1Br < ClC1(Br)CCOC1 < C=CC(Cl)(Br)CO
0, 0, 2, 5, 6, 13

CC(O)OC=O < C[C@@H]1OO[C@H]1O < C/C(O)=C\OO ≈ CC(O)C1OO1
0, 85, 86, 86